Computed reactions, easiest found (electronic energies, gas phase; products apart)

Reactant: C=CN(C)SN(C)Cl
Product: C=CN(C)/S(Cl)=N/C
Barrier: 0.86 ± 0.02 eV
Reaction energy: -0.36 ± 0.02 eV

Reactant: C/C=C1/B(CCS)OC1C
Product: CC=C=CC.O=BCCS
Barrier: 2.04 ± 0.03 eV
Reaction energy: +0.65 ± 0.03 eV

Reactant: C/C=C1/B(CCS)OC1C
Product: CC[C@@]12SCCB1O[C@H]2C
Barrier: 2.34 ± 0.03 eV
Reaction energy: -0.38 ± 0.03 eV

Reactant: C/C=C1/B(CCS)OC1C
Product: C[C@@H]1OB2CCS[C@@H](C)[C@@H]21
Barrier: 2.68 ± 0.09 eV
Reaction energy: -0.62 ± 0.03 eV

Reactant: C/C=C1/B(CCS)OC1C
Product: C=CB1OC(C)/C1=C\C.S
Barrier: 2.92 ± 0.03 eV
Reaction energy: +0.85 ± 0.03 eV

Reactant: C=C1BC2(CC2)SN1
Product: C=C1B/C(=C\C)SN1
Barrier: 2.23 ± 0.09 eV
Reaction energy: -0.49 ± 0.03 eV

Reactant: C=C1BC2(CC2)SN1
Product: C=C1[BH2-]C2CC2=[S+]N1
Barrier: 2.32 ± 0.02 eV
Reaction energy: +1.93 ± 0.02 eV

Reactant: C=C1BC2(CC2)SN1
Product: CC1=NSC2(B1)CC2
Barrier: 2.41 ± 0.02 eV
Reaction energy: -0.70 ± 0.02 eV

Reactant: C=C1BC2(CC2)SN1
Product: N=C1BC(=S)CCC1
Barrier: 2.85 ± 0.09 eV
Reaction energy: -0.82 ± 0.02 eV

Reactant: C=C1BC2(CC2)SN1
Product: C=C1[BH2-]C2(CC2)[S+]=N1
Barrier: 3.09 ± 0.03 eV
Reaction energy: +1.38 ± 0.02 eV